Easiest computed reactions found for CC(=O)C/C=C/O, by partner (gas phase, no zero-point energy; relative to separate molecules; from a machine-learned potential, ±0.6 kcal/mol)

- formic acid → CC(O)(C/C=C/O)OC=O (barrier 9.8 kcal/mol, reaction energy -9.2 kcal/mol)
- hydrogen chloride → CC(O)(Cl)C/C=C/O (barrier 22.2 kcal/mol, reaction energy -11.4 kcal/mol)
- silane → CC(C/C=C/O)O[SiH3] (barrier 35.5 kcal/mol, reaction energy -38.2 kcal/mol)
- methyl vinyl ether → COC(C)O/C(C)=C\C=C\O (barrier 35.7 kcal/mol, reaction energy -11.7 kcal/mol)
- ammonia → CC(N)(O)C/C=C/O (barrier 37.3 kcal/mol, reaction energy -8.0 kcal/mol)